Computed reactant, transition state and product (gas phase, no zero-point energy; ±0.5 kcal/mol)

NCSC1CN1 → C=N.SC1CN1

Reactant (Å):
N 0.83 2.02 -0.65
C -0.25 1.19 -1.11
S -1.36 0.48 0.17
C -0.21 -0.59 1.00
C 0.31 -1.77 0.28
N -0.66 -1.93 1.37
H 1.48 1.47 -0.09
H 0.49 2.77 -0.07
H -0.91 1.77 -1.74
H 0.15 0.37 -1.69
H 0.40 -0.12 1.75
H 1.31 -2.13 0.50
H -0.03 -1.92 -0.74
H -1.58 -2.09 0.96

Transition state (Å), 49.4 kcal/mol above it:
N 0.22 2.58 -0.83
C 0.02 1.62 -1.67
S -0.76 0.42 0.82
C 0.19 -1.01 1.28
C 0.24 -2.19 0.38
N -0.49 -2.26 1.66
H 0.38 2.24 0.14
H -0.11 3.52 -1.00
H -0.44 1.83 -2.62
H 0.35 0.63 -1.39
H 1.06 -0.80 1.89
H 1.13 -2.80 0.33
H -0.34 -2.12 -0.53
H -1.48 -2.13 1.47

Product (Å), at 19.0 kcal/mol:
N 0.14 2.06 -1.24
C -0.06 1.20 -2.16
S -1.10 0.57 1.66
C 0.26 -0.59 1.55
C 0.26 -1.61 0.48
N -0.03 -1.99 1.88
H -0.70 1.35 0.64
H 0.70 2.83 -1.58
H 0.34 1.28 -3.17
H -0.65 0.32 -1.92
H 1.20 -0.24 1.94
H 1.20 -1.98 0.10
H -0.56 -1.59 -0.22
H -1.03 -2.10 1.98

Bond lengths, start to saddle to product (Å; atoms in order): N1–H7 1.01, 1.04, 2.18; C2–S3 1.83, 2.87, 4.01; S3–H7 3.02, 2.25, 1.35


N#CC1=NNCC1 → N#CC1=CC[NH2+][N-]1 (hydrogen shift)

Reactant (Å):
N 1.03 0.22 -1.18
N -0.20 -0.34 -1.44
C -0.91 -0.25 -0.37
C -0.18 0.39 0.79
C 1.25 0.25 0.27
C -2.28 -0.66 -0.35
N -3.39 -0.98 -0.26
H 1.74 -0.23 -1.74
H -0.48 1.43 0.88
H -0.36 -0.12 1.73
H 1.69 -0.69 0.62
H 1.89 1.08 0.55

Transition state (Å), 60.0 kcal/mol above it:
N 0.87 0.43 -0.99
N -0.26 -0.34 -1.36
C -0.93 -0.32 -0.22
C -0.21 0.34 0.83
C 1.22 0.07 0.40
C -2.26 -0.83 -0.15
N -3.34 -1.23 -0.05
H 1.57 0.45 -1.72
H 0.22 1.35 -0.34
H -0.56 0.38 1.84
H 1.55 -0.97 0.47
H 1.95 0.77 0.79

Product (Å), at 37.9 kcal/mol:
N 0.86 0.44 -0.99
N -0.39 -0.26 -1.35
C -0.98 -0.31 -0.13
C -0.25 0.06 0.96
C 1.15 0.20 0.46
C -2.34 -0.76 -0.07
N -3.44 -1.13 -0.00
H 1.59 0.13 -1.62
H 0.69 1.44 -1.13
H -0.54 -0.02 1.99
H 1.73 -0.73 0.52
H 1.74 1.02 0.85

Changing bonds at start, saddle and product (Å; atoms numbered as listed): C4–H9 1.09, 1.60, 2.68; N1–H9 2.83, 1.30, 1.02


NC1S[SiH2]C(F)=C1Br → [NH2+]=C/C(Br)=C(/F)[SiH2][S-] (ring opening)

Reactant (Å):
N 1.57 1.51 0.08
C 0.57 0.75 -0.60
S -1.18 1.32 -0.22
Si -1.88 -0.53 0.52
C -0.28 -1.43 0.22
F -0.14 -2.74 0.47
C 0.72 -0.72 -0.31
Br 2.37 -1.49 -0.74
H 1.55 2.48 -0.21
H 1.44 1.48 1.08
H 0.69 0.91 -1.67
H -2.99 -1.10 -0.27
H -2.26 -0.51 1.94

Transition state (Å), 25.1 kcal/mol above it:
N 1.81 1.46 -0.50
C 0.75 0.69 -0.57
S -1.75 1.61 0.49
Si -2.07 -0.40 0.56
C -0.38 -1.28 0.27
F -0.29 -2.57 0.59
C 0.76 -0.66 -0.09
Br 2.45 -1.50 0.11
H 1.77 2.40 -0.86
H 2.63 1.16 0.00
H -0.12 1.07 -1.09
H -2.95 -1.01 -0.47
H -2.45 -1.02 1.85

Product (Å), at 20.6 kcal/mol:
N 1.96 1.40 -0.52
C 0.86 0.76 -0.23
S -2.26 1.60 -0.03
Si -2.19 -0.38 0.35
C -0.39 -1.17 0.34
F -0.38 -2.46 0.63
C 0.82 -0.61 0.08
Br 2.44 -1.60 0.13
H 1.92 2.38 -0.74
H 2.85 0.92 -0.52
H -0.11 1.30 -0.24
H -2.77 -1.33 -0.64
H -2.58 -0.89 1.68

Changing bonds at start, saddle and product (Å; atoms numbered as listed): C2–S3 1.88, 2.87, 3.24